Lowest calculated barriers found (electronic energies, gas phase; products apart; ±0.7 kcal/mol)

reaction, barrier, reaction energy (kcal/mol)
C[C@@]1(S[C@H](N)O)CN=CO1>>CC1(S)CN=CO1.NC=O  30.6  -2.0
C[C@@]1(S[C@H](N)O)CN=CO1>>CC1(SC=O)CN=CO1.N  40.0  +3.7
C[C@@]1(S[C@H](N)O)CN=CO1>>C[C@]12CN[C@H](N[C@H](O)S1)O2  52.2  -3.3
C[C@@]1(S[C@H](N)O)CN=CO1>>CC1(SC=N)CN=CO1.O  56.5  +10.6
C[C@@]1(S[C@H](N)O)CN=CO1>>C=C1CN=CO1.NC(O)S  56.8  +23.3